Loss of hydrogen fluoride: 6 computed examples (electronic energies, gas phase; products apart; closed-shell steps only; from a machine-learned potential, ±0.6 kcal/mol)

barrier, reaction energy in kcal/mol
CCC[C@](O)(CS)[C@@H](N)F → CCCC(O)(C=N)CS.F: 43.8, 14.8
CNC(F)(F)C(C)(C)C → C/N=C(/F)C(C)(C)C.F: 52.2, 21.3
O=C=C1CC[C@H]2NC[C@@]12F → F.O=C=C1CCC2NC=C12: 66.5, 27.3
O=C1OC(Cl)CC1(F)F → F.O=C1OC(Cl)C=C1F: 68.5, 15.1
CC/C=C(/O)CF → C=C(O)/C=C\C.F: 69.3, 7.8
CCC(C)=C(F)F → CCC1=C(F)C1.F: 114.2, 52.1